Easiest reactions found, calculated (electronic energies, gas phase; relative to the pair in contact; products in contact)

reaction, barrier, reaction energy (kJ/mol)
CS.O=CC[S-] >> C=O.CSC[S-]  228 ± 2  56 ± 2
CS.O=CC[S-] >> C=C[O-].CSS  232 ± 9  94 ± 2
CS.O=CC[S-] >> CSCC=O.[SH-]  240 ± 2  16 ± 2
CS.O=CC[S-] >> C1CSO1.C[S-]  313 ± 9  182 ± 2
CS.O=CC[S-] >> C=CO.CS[S-]  349 ± 9  -17 ± 2